Easiest reactions found, calculated (gas phase, no zero-point energy; products apart; closed-shell steps only; machine-learned potential)

CN(N)C(=O)C(=N)Cl

| product | barrier (kcal/mol) | reaction energy (kcal/mol) | kind |
|---|---|---|---|
| CN1NC(=N)C1=O.Cl | 38.8 ± 0.6 | 21.0 ± 0.6 | loss of hydrogen chloride |
| C[N+](=N)/C([O-])=C(\N)Cl | 56.3 ± 0.6 | 30.4 ± 2.1 | [1,5] hydrogen shift |
| C=NC(=O)C(=N)Cl.N | 73.0 ± 0.6 | 2.7 ± 0.6 | loss of ammonia |

* * *

CCC[C@H](F)[C@H](CC)CN

| product | barrier (kcal/mol) | reaction energy (kcal/mol) | kind |
|---|---|---|---|
| CC/C=C/C(CC)CN.F | 59.7 ± 0.7 | 14.2 ± 0.7 | loss of hydrogen fluoride |
| C=C(CC)C(F)CCC.N | 66.8 ± 0.7 | 12.6 ± 0.7 | loss of ammonia |
| C/C=C/C(F)CCC.[CH2-][NH3+] | 89.8 ± 0.7 | 87.9 ± 0.7 |  |
| C=N.CCCC(F)CCC | 106.7 ± 0.7 | 21.6 ± 0.7 |  |